Computed reactions, easiest found (gas phase, electronic energies; products apart; closed-shell steps only)

# C=C(C)C(C#N)CCO
→ CC1(C)OCCC1C#N: ΔE = -13.3 ± 0.6 kcal/mol   barrier 54.6 ± 0.6 kcal/mol
→ C=C(C)C1CCOC1=N: ΔE = -4.1 ± 0.6 kcal/mol   barrier 63.8 ± 0.6 kcal/mol
→ C[C@H]1COCC[C@H]1C#N: ΔE = -12.3 ± 0.6 kcal/mol   barrier 72.3 ± 0.6 kcal/mol
→ C[C@H]1COCC[C@@H]1C#N: ΔE = -12.5 ± 0.6 kcal/mol   barrier 72.9 ± 0.6 kcal/mol
→ C[C@]1(O)CCC[C@@H]1C#N: ΔE = -19.7 ± 0.6 kcal/mol   barrier 89.3 ± 2.1 kcal/mol
→ C=C(C)C(C)C#N.C=O: ΔE = +19.3 ± 0.6 kcal/mol   barrier 96.8 ± 0.6 kcal/mol  (loss of formaldehyde)


# N#CC(Cc1ccccc1)C(=O)O
→ N#C[C@H]1C[C@@]2(C=CC=CC2)OC1=O: ΔE = +26.1 ± 0.9 kcal/mol   barrier 64.2 ± 1.0 kcal/mol
→ N#CCCc1ccccc1.O=C=O: ΔE = -9.2 ± 0.9 kcal/mol   barrier 73.6 ± 0.9 kcal/mol  (loss of carbon dioxide)


# CC(C)(C)CC(F)C#N
→ CC(C)(C)/C=C/C#N.F: ΔE = +5.3 ± 0.6 kcal/mol   barrier 63.3 ± 0.6 kcal/mol  (loss of hydrogen fluoride)
→ CC(C)(C)CC1N=C1F: ΔE = +38.0 ± 0.6 kcal/mol   barrier 80.2 ± 0.7 kcal/mol
→ CC(C)(C)CC1(F)[C]N1: ΔE = +63.5 ± 0.6 kcal/mol   barrier 97.6 ± 0.6 kcal/mol
→ [C-]#[N+]CC(F)C(C)(C)C: ΔE = +16.8 ± 0.6 kcal/mol   barrier 111.8 ± 0.6 kcal/mol


# N#CC(Cc1ccc(N)cc1)c1ccc(F)cc1
→ N#CC(CC1=CCC(=N)C=C1)c1ccc(F)cc1: ΔE = +27.7 ± 1.3 kcal/mol   barrier 82.4 ± 1.3 kcal/mol  ([1,3] hydrogen shift)


# CC(=O)C(C#N)Cc1ccc(C(F)(F)F)cc1
→ CC(=O)C(C#N)C=C1C=CC(C(F)(F)F)C=C1: ΔE = +27.8 ± 1.2 kcal/mol   barrier 99.8 ± 1.2 kcal/mol  ([1,5] hydrogen shift)


# N#CC(CCO)C(F)(F)F
→ N=C1OCCC1C(F)(F)F: ΔE = -5.4 ± 0.7 kcal/mol   barrier 64.2 ± 0.7 kcal/mol
→ C=CC(C#N)C(F)(F)F.O: ΔE = +15.0 ± 0.7 kcal/mol   barrier 71.5 ± 0.7 kcal/mol  (loss of water)
→ C=CO.N=C=CC(F)(F)F: ΔE = +46.2 ± 0.7 kcal/mol   barrier 74.0 ± 0.7 kcal/mol
→ F.N#CC(CCO)=C(F)F: ΔE = +29.4 ± 0.7 kcal/mol   barrier 75.6 ± 0.7 kcal/mol  (loss of hydrogen fluoride)
→ FC(F)(F)C1[C]NOCC1: ΔE = +67.5 ± 0.7 kcal/mol   barrier 83.3 ± 0.7 kcal/mol
→ N=C=C(CCO)C(F)(F)F: ΔE = +25.3 ± 0.7 kcal/mol   barrier 93.7 ± 0.7 kcal/mol
→ C=O.CC(C#N)C(F)(F)F: ΔE = +19.4 ± 0.7 kcal/mol   barrier 100.0 ± 0.7 kcal/mol  (loss of formaldehyde)
→ N=C1[C@H](CO)[C@H]1C(F)(F)F: ΔE = +37.2 ± 0.7 kcal/mol   barrier 114.9 ± 0.7 kcal/mol